Easiest reactions found, calculated (electronic energies, gas phase; reactants and products apart)

reaction, reaction energy, barrier (kJ/mol)
CC(C)=C(CC=O)[SiH2]N>>CC(C)=C1CCO[SiH]1N  -167 ± 3  152 ± 3
CC(C)=C(CC=O)[SiH2]N>>C=C(C)[C@@]1([SiH2]N)C[C@H]1O  75 ± 3  170 ± 3
CC(C)=C(CC=O)[SiH2]N>>CC(C)=C1CC(O)N[SiH2]1  -17 ± 3  173 ± 3
CC(C)=C(CC=O)[SiH2]N>>CC1(C)OCC=C1[SiH2]N  -14 ± 3  283 ± 3
O=NC1C=C1O.S=C1C[C@@H]2O[C@H]12>>O=N[C@H]1C(=O)[C@H]1[C@]1(S)C[C@@H]2O[C@@H]21  -149 ± 4  63 ± 4
O=NC1C=C1O.S=C1C[C@@H]2O[C@H]12>>O=NC1=C[C@@]1(O)S[C@H]1C[C@@H]2O[C@@H]21  -48 ± 4  109 ± 4
O=NC1C=C1O.S=C1C[C@@H]2O[C@H]12>>O=N[C@@H]1C[C@]1(O)SC1=C[C@@H]2O[C@H]12  -109 ± 4  134 ± 4
C/N=C1\OC1(F)Br>>CN1C(=O)C1(F)Br  -40 ± 2  110 ± 2
CC(N)C12[CH-][S+]1O2>>CC(N)C(=O)C=S  -101 ± 2  104 ± 9
CC(N)C12[CH-][S+]1O2>>C/C(N)=C(\O)C=S  -140 ± 2  234 ± 3
CC(N)C12[CH-][S+]1O2>>C=CC12[CH-][S+]1O2.N  57 ± 2  308 ± 2